Partners for O=CCCl: lowest computed barriers found (gas phase, electronic energies; relative to separate molecules; from a machine-learned potential, ±0.4 kcal/mol)

| partner | products | barrier (kcal/mol) | reaction energy (kcal/mol) |
|---|---|---|---|
| cyclopentadiene | ClC[C@H]1O[C@@H]2C=C[C@H]1C2 | 20.1 | -11.4 |
| hydrogen bromide | OC(Br)CCl | 20.7 | -14.7 |
| isoprene | CC1=CCOC(CCl)C1 | 23.9 | -28.3 |
| methanol | COC(O)CCl | 28.1 | -17.4 |
| hydrogen sulfide | OC(S)CCl | 36.9 | -14.2 |